Computed reactions, easiest found (electronic energies, gas phase; relative to separate molecules; ±4 kJ/mol)

{"reactant": "C/N=C/c1ccc(F)cc1.C1=CCC=C1", "reactions_kj_mol": [{"product": "C/N=C/C1=C[C@@H]2C(F)=C[C@H]1[C@@H]1C=CC[C@@H]12", "reaction_energy": 6, "barrier": 144, "type": "[4+2] cycloaddition"}, {"product": "C/N=C(/c1ccc(F)cc1)C1C=CCC1", "reaction_energy": -68, "barrier": 200, "type": "addition"}]}